Isomers, calculated energies in kJ/mol (gas phase, electronic energies; best shapes found)

CC1=C(N)C(C(O)F)=CCC1 < CC1=CCCC(C(O)F)=C1N < CC1=C(N)/C(=C/F)CCC1O
0, 8 ± 3, 39 ± 3

CC(C)(C=N)C1CSC1=O < C=C(C(O)=S)C(C)(C)C=N < CC(C)(C=N)C1=C(O)SC1 < CC(C)(C=N)C(=C=O)CS
0, 48 ± 3, 75 ± 3, 88 ± 3

CNC(=O)C[Si](C)(C)C < C=C(NC)O[Si](C)(C)C < CN/C(O)=C/[Si](C)(C)C < C[Si](C)(C)CC1(O)CN1
0, 6 ± 3, 98 ± 3, 151 ± 3

C=C(C)C(=C)C(=C)C=O < C=C1C2=C(C)CC1OC2 < C=C1CC2OCC1=C2C
0, 217 ± 2, 309 ± 9

CC1CC(=O)N(CF)C1 < C=C(C)CC(=O)NCF < C=C(C)/C=C(/O)NCF
0, 54 ± 3, 144 ± 3

C=C1CCN1C(=O)CS < C#CCCNC(=O)CS < C#CCC/N=C(/O)CS < C#CCCN/C(O)=C\S < SCC1NCC=C=CO1
0, 23 ± 3, 92 ± 3, 117 ± 3, 168 ± 3